Isomers by computed energy, kcal/mol (electronic energies, gas phase; best shapes found; machine-learned potential, ±0.6 kcal/mol)

BrC1C=CNCC1 < C#CC(CN)CBr < NCCC=C=CBr < C#CC(Br)CCN < NCCC1C=C1Br
0, 36, 37, 38, 58

CC[C@]1(CF)O[C@@H](CO)O[SiH2]1 < CC[C@]([SiH3])(CF)O[C@H](O)C=O < CC[C@]([SiH3])(CF)O[C@@H]1O[C@H]1O
0, 39, 57

O=Nc1c(C(=O)Br)c[nH]c1F < N=CC(C#CF)(N=O)C(=O)Br < N=CC1=C=C(F)OC1(Br)N=O
0, 71, 84

CSC(=S)C(C)CCl ≈ CCC(Cl)C(=S)SC < CS[C@]1(S)[C@@H](C)[C@H]1Cl < C[SH+]C1([S-])C(C)C1Cl
0, 0, 20, 58

CC1=C(Br)C=CC1C ≈ CC1=CC=C(Br)C1C ≈ CC1=CC(C)C=C1Br < CC1(C)C=CC=C1Br ≈ C=C1C(Br)=CCC1C
0, 0, 0, 2, 2

CC(=N)CCC(=C=O)C#N < C[C@]1(N)C[C@@H]1C(=C=O)C#N < CC(=[NH2+])CC1C([O-])=C1C#N
0, 14, 45

BO/[N+]([O-])=C\C[SiH3] < [BH3-]O[N+](=O)/C=C\[SiH3] < [BH3-]O[N+](O)=C=C[SiH3]
0, 38, 64

C[C@]1(O)C(=O)C(=N)N[C@@H]1Cl < CC(O)(C=N)C(=O)C(=N)Cl < C[C@]1(O)C=N[C@]1(O)C(=N)Cl
0, 19, 34

C=C(F)/C(=C/C)PBC < C=C(F)C1(P)CCB1C < C=C[C@]1(BC)P[C@@]1(C)F < C=CC(P)(BC)C(=C)F
0, 2, 4, 6

C[C@H](Cl)[C@@H](Br)C(N)=O < NC(=O)C(Br)CCCl ≈ NC(=O)C(CCl)CBr < N=C(O)C(Br)CCCl < N/C(O)=C(\Br)CCCl
0, 1, 1, 13, 22